Calculated barriers for different R in [R]CC(=O)Cl with methylamine (gas phase, electronic energies; reactants and products apart; lowest routes found; ±3 kJ/mol)

R = dihydroxyboryl: CN.O=C(Cl)CB(O)O → CNC(=O)CB(O)O.Cl

barrier, reaction energy (kJ/mol)
R = allyl, 14, -61
R = tert-butyl, 17, -59
R = silyl, 18, -59
R = isopropyl, 19, -59
R = carboxy, 20, -82
R = hydroxy, 21, -70
R = isopropenyl, 27, -66
R = dihydroxyboryl, 48, -62